Dissociation, calculated (electronic energies, gas phase; products in contact; closed-shell steps only; machine-learned potential)

barrier, reaction energy in kcal/mol
NN(C(=S)OCOO)N(O)Br | N/[N+](=N\O)C(=S)OCOO.[Br-] | 9.0 ± 0.8 | 2.6 ± 0.8
CN(C)NC(C)(C)Cl | CC(C)=[NH+]N(C)C.[Cl-] | 17.4 ± 0.6 | 2.6 ± 0.6
C=C(OCF)SCS/C=N\C | C/N=C\SC[S-].C=C=[O+]CF | 85.4 ± 2.1 | 85.0 ± 2.1
CCC1C(N)=C1CBr | C=C1C(=[NH2+])C1CC.[Br-] | 19.7 ± 0.6 | 9.3 ± 0.6
C=CC(N)(Cl)N(C)N | C=C/C(N)=[N+](\C)N.[Cl-] | 1.2 ± 0.6 | -6.6 ± 0.6
CC[C@@](C)(O)OC[C@](C)(N)Br | CCC(C)(O)OCC(C)=[NH2+].[Br-] | 20.2 ± 0.8 | 8.1 ± 0.8
CC#CONN1CC1 | CC#C[O-].N=[N+]1CC1 | 18.1 ± 2.1 | 10.0 ± 2.1